Calculated reactions (electronic energies, gas phase; closed-shell steps only; from a machine-learned potential)

reactant: C[C@H](F)[C@](C)(CS)SN
product: C=CC(C)(CS)SN.F
barrier: 64 ± 1 kcal/mol

---

reactant: OCCC1C=CCCC1
product: C1CC[C@H]2OCC[C@H]2C1
barrier: 59 ± 1 kcal/mol

reactant: OCCC1C=CCCC1
product: C=CC1C=CCCC1.O
barrier: 72 ± 1 kcal/mol

reactant: OCCC1C=CCCC1
product: C1C[C@H]2CCO[C@@H](C1)C2
barrier: 86 ± 1 kcal/mol

reactant: OCCC1C=CCCC1
product: C=O.CC1C=CCCC1
barrier: 92 ± 1 kcal/mol

reactant: OCCC1C=CCCC1
product: O[C@@H]1[C@H]2CCC[C@@H]1CC2
barrier: 96 ± 2 kcal/mol